Loss of water, calculated reaction energy (gas phase, no zero-point energy; products apart; closed-shell steps only)

reaction energy in kJ/mol
- C=C(Br)C(O)(S)SCSC → C=C(Br)C(=S)SCSC.O: 6 ± 3
- CC(C)CCCOO → CC(C)CCC=O.O: -237 ± 1
- CC(N)(O)C=C=C(N)Cl → CC(=N)C=C=C(N)Cl.O: 40 ± 3
- CNC1(O)CC=NCC1 → CNC1=CCN=CC1.O: 49 ± 3
- CC(=O)NCCCC(=O)O → CC(=O)N1CCCC1=O.O: 34 ± 3
- NC(O)C/C=C(/O)F → N=CC/C=C(/O)F.O: 60 ± 2
- CN(O)CC(=O)C#CCO → C/N=C\C(=O)C#CCO.O: -73 ± 3
- C/N=C(\C)OCC(N)O → C/N=C(\C)OCC=N.O: 64 ± 3
- C[C@H](NO)[C@](C)(Cl)Br → CC(=N)C(C)(Cl)Br.O: -115 ± 2
- COC(ON)N(C)O → C=NC(OC)ON.O: -88 ± 2
- C=C(CP)C(=S)C(C)(C)O → C=C(C)C(=S)C(=C)CP.O: 51 ± 3
- O=C(CCCCO)OO → C=CCCC(=O)OO.O: 49 ± 2
- OCCCCF → C=CCCF.O: 52 ± 2
- O=NOCCCCO → C=CCCON=O.O: 50 ± 2
- CP(C)CCCCO → C=CCCP(C)C.O: 48 ± 2
- CC(C)(C)CCCCO → C=CCCC(C)(C)C.O: 47 ± 2
- OCCCCOC(F)(F)F → C=CCCOC(F)(F)F.O: 51 ± 3
- C#CCCCCCO → C#CCCCC=C.O: 47 ± 1
- CO[C@H](C)[C@H](O)C(C)C → CO/C(C)=C/C(C)C.O: 40 ± 2
- C[C@H](N)O[C@@H](F)NO → CC(N)OC(=N)F.O: -150 ± 2
- C#CCCCCC(=O)O → C#CCCCC=C=O.O: 160 ± 2
- COP(=O)(OC)OCCCC(=O)O → COP(=O)(OC)OCCC=C=O.O: 160 ± 4
- COC(=O)CCCC(=O)O → COC(=O)CCC=C=O.O: 161 ± 2
- O=C(O)C1CC=NC1 → O.O=C=C1CC=NC1: 164 ± 2
- OCCCC(F)(F)F → FC(F)(F)C1CC1.O: 76 ± 2